Lowest calculated barriers found (gas phase, electronic energies; products apart; closed-shell steps only)

From CCC[C@H]1CN(C)[C@@]1(C)Cl
- C=NC.CCC/C=C(/C)Cl: barrier 65.6 ± 2.1 kcal/mol, ΔE = 20.3 ± 0.7 kcal/mol  (retro-[2+2] cycloaddition)
- C/N=C(\C)Cl.C=CCCC: barrier 70.2 ± 2.1 kcal/mol, ΔE = 19.0 ± 0.7 kcal/mol  (retro-[2+2] cycloaddition)

---

From C=C[C@]1(C)NC[C@]1(Cl)C(C)=S
- C=C/C(C)=[NH+]/C/C(Cl)=C(/C)[S-]: barrier 18.8 ± 0.8 kcal/mol, ΔE = 1.1 ± 0.8 kcal/mol  (ring opening)
- C/C1=C(/Cl)CN/C(C)=C/CS1: barrier 25.9 ± 0.8 kcal/mol, ΔE = 6.6 ± 0.8 kcal/mol  ([3,3] sigmatropic shift)
- C=CC(=C)NC/C(Cl)=C(\C)S: barrier 31.4 ± 0.8 kcal/mol, ΔE = -6.2 ± 0.8 kcal/mol
- C=C=C(C)NC/C(Cl)=C(\C)S: barrier 53.5 ± 0.8 kcal/mol, ΔE = 9.0 ± 0.8 kcal/mol

---

From COc1ccc(/C(CC(=O)O)=N/O)cc1
- COc1ccc(/C(C=C(O)O)=N/O)cc1: barrier 74.4 ± 1.1 kcal/mol, ΔE = 15.8 ± 1.1 kcal/mol